Isomers, calculated energies in kcal/mol (gas phase, electronic energies; best shapes found)

CC[C@H]1BN[C@H](C)CC1=N  0.0
BN/C(C)=C\C(=N)CCC  16.8 ± 0.7
CCC1[BH2-][NH+]=C(C)CC1=N  24.1 ± 0.7
CCC[BH2-]/[NH+]=C(/C)CC#N  41.2 ± 0.7

C=C1ONCC1(C)N=C=O  0.0
C[C@]12CNO[C@@]1(OC#N)C2  38.0 ± 0.7
C=NO[C@@]1(OC#N)C[C@@H]1C  41.5 ± 0.7
C[C@]12CN3O[C@]1(C2)OC3=N  54.8 ± 0.7
CC1(CNO)C=C1OC#N  78.0 ± 0.7

C=C1CSCC(C)(O)O1  0.0
C=C(O)CSCC(C)=O  2.8 ± 0.6
C=C(O)CC(C)(O)C=S  14.4 ± 0.6
C=C(O)CS/C=C(\C)O  15.9 ± 0.6

CC1CNOP1  0.0
C=NOPCC  7.3 ± 0.4
CC(=P)CNO  25.4 ± 0.4

C[C@H]1CN[C@@](C)(N)O[C@@H]1C  0.0
C/C(N)=N/C[C@H](C)[C@@H](C)O  3.0 ± 0.7
CC(=N)NC[C@H](C)[C@@H](C)O  6.0 ± 0.7

C=C(C)/C=C/C  0.0
C=C(C)/C=C\C  4.0 ± 0.2
CC1=CC(C)C1  10.6 ± 0.2

C=C(C=N)/C(=C/N)CO  0.0
C=C1[C@@H](N)[C@@H](N)[C@@H]1C=O  4.7 ± 0.6
C=C1/C(=C/O)[C@H](N)[C@@H]1N  7.6 ± 0.6

CN/C=C(/C)C=N  0.0
C=C(/C=N/C)CN  8.2 ± 0.5
C=N/C=C(\C)CN  9.8 ± 0.5
C/N=C/C1(C)CN1  17.2 ± 0.5
C=[NH+][C-](C)/C=N/C  29.2 ± 0.5
[CH]N/C(C)=C\NC  51.2 ± 0.5
C/N=[C-]/C1(C)C[NH2+]1  80.3 ± 0.5

CNCOC(=O)NC  0.0
CN(C)C(=O)OCN  0.1 ± 0.6
C/N=C(/O)OCNC  20.5 ± 0.6

CC#C[C@H]1O[C@@H]2C[C@H]1C2  0.0
CC#C[C@@H](O)[C@H]1C=CC1  5.1 ± 0.4
C=C=C=C[C@@H]1C[C@H](O)C1  8.2 ± 0.4